Computed reactions, easiest found (gas phase, no zero-point energy; products apart; machine-learned potential)

Reactions of C=CCC(N)Cc1cccs1
1. C=CC.N=CCc1cccs1; ΔE +19.9 ± 0.8 kcal/mol, barrier 51.5 ± 0.8 kcal/mol  (loss of propene)
2. C[C@H]1C[C@@H](N)C=C2SC=C[C@H]21; ΔE -1.4 ± 0.8 kcal/mol, barrier 55.1 ± 0.8 kcal/mol
3. C=CC/C=C/c1cccs1.N; ΔE +13.3 ± 0.8 kcal/mol, barrier 67.4 ± 0.8 kcal/mol  (loss of ammonia)
4. C=CC[C@H]1C[C@@]2(CC=CS2)N1; ΔE +24.9 ± 0.8 kcal/mol, barrier 80.2 ± 2.2 kcal/mol

Reactions of CS(=O)C(N)CCF
1. CSO.N=CCCF; ΔE +15.2 ± 0.6 kcal/mol, barrier 23.8 ± 0.6 kcal/mol
2. CSO.N[C]CCF; ΔE +49.9 ± 0.6 kcal/mol, barrier 44.9 ± 0.6 kcal/mol
3. [CH2-][S+](O)C(N)CCF; ΔE +28.8 ± 0.6 kcal/mol, barrier 53.3 ± 0.6 kcal/mol  ([1,3] hydrogen shift)
4. CS(=O)/C=C/CF.N; ΔE +17.3 ± 0.6 kcal/mol, barrier 74.3 ± 0.6 kcal/mol  (loss of ammonia)

Reactions of CC#CCCN
1. C=C=CC.C=N; ΔE +25.7 ± 0.4 kcal/mol, barrier 53.1 ± 0.4 kcal/mol
2. C=CC#CC.N; ΔE +13.7 ± 0.4 kcal/mol, barrier 65.1 ± 0.4 kcal/mol  (loss of ammonia)
3. C=C=C(C)CN; ΔE +2.2 ± 0.4 kcal/mol, barrier 69.3 ± 0.4 kcal/mol  ([1,3] shift of a group)
4. C/C=C1\CCN1; ΔE -3.6 ± 0.4 kcal/mol, barrier 79.2 ± 0.4 kcal/mol